Calculated reaction energies (gas phase, no zero-point energy; from a machine-learned potential, ±2 kJ/mol)

product, reaction energy (kJ/mol)

Start: CC1=C[C@H]1[C@@H]1N[C@@H]1N
CC1=C[C@H]1[C@H](N)C=N	-59
CC1=CC1C(=N)CN	-76
CC1(C(N)C=N)C=C1	-40